[1,3] shift of a group: 15 computed examples (electronic energies, gas phase; closed-shell steps only)

barrier, reaction energy in kcal/mol
- CCC1=C=C(O)OCC1 → CCC1=C(C(=O)O)CC1: 60.6 ± 2.1, -43.7 ± 0.4
- CC/C=C1\CC=C(Br)O1 → CC/C=C1\CC1C(=O)Br: 60.4 ± 0.7, +6.7 ± 0.7
- F[C@@H]1CC[C@H]2CSC=C21 → F[C@@H]1CC[C@H]2C[C@]21C=S: 58.7 ± 2.1, +14.9 ± 0.7
- CC/C(C)=C(/CO)CF → C=C(CO)C(C)(F)CC: 61.5 ± 0.6, -4.4 ± 0.6
- C/C(F)=C1\CCCCC1(C)O → CC1=C(C(C)(O)F)CCCC1: 66.6 ± 0.8, -10.0 ± 0.8
- CC(N)/C(=C/Cl)CO → C=C([C@@H](C)N)[C@@H](O)Cl: 71.7 ± 0.6, -6.6 ± 0.6
- CC1(O)C=C(F)C1 → CC1=CC(O)(F)C1: 70.2 ± 0.5, -7.4 ± 0.5
- CC#CC(O)[SiH2]CC → CC[SiH2]C=C=C(C)O: 68.7 ± 0.6, -7.6 ± 0.6
- CC1=C[C@@H]2CCO[C@@]1(C)C2 → CC1=C(C)[C@@H]2OCC[C@@H]2C1: 60.7 ± 0.4, -4.6 ± 0.4
- C[C@@H]1C[C@@]1(Br)N=S → CC1CC(Br)=NS1: 16.8 ± 2.1, -46.7 ± 2.1
- CCC=C=C1CC1C → C=C1/C(=C\CC)C1C: 46.7 ± 2.0, -3.1 ± 0.3
- O=C=NOC1=CCCC1S → O=C=N[C@@H]1CC[C@@H](S)C1=O: 18.8 ± 2.2, -63.4 ± 0.7
- N=N[C@@H]1C[C@@H]1Cl → ClC1C=NNC1: 38.9 ± 0.4, -28.6 ± 0.4
- C=C=NC(C)(CC)OC → C=C(C)/N=C(\CC)OC: 77.7 ± 0.6, -18.7 ± 0.6
- C#CC/C(C)=C(/F)OC → C#CCC(C)(C)C(=O)F: 51.4 ± 2.1, -35.8 ± 0.6